Computed activation energies (gas phase, electronic energies; relative to separate molecules)

product, barrier (kcal/mol)

**C1CSP1**
C=C.P=S	44.7 ± 0.3
**COC(=S)CO.FC(Cl)C1=NC1**
CO/C(=C/O)S[C@@]1([C@@H](F)Cl)CN1	25.6 ± 0.8
CO/C([S-])=C\[OH+]CC(=N)C(F)Cl	48.5 ± 2.2
**CCOC1(SC)CC1=C=S**
CCSC#CCC(=O)SC	35.8 ± 0.7
CCOC(C=C=C=S)SC	42.8 ± 0.7
CC=O.CSC1=C(C=S)C1	50.3 ± 0.7
C/C=[O+]\C1(SC)C/C1=C\[S-]	53.5 ± 2.1